Calculated barriers (electronic energies, gas phase; ±0.02 eV)

CN1CCC/C1=C/Cl

| product | barrier (eV) | kind |
|---|---|---|
| C=[N+]1CCC[C-]1CCl | 2.18 | [1,4] hydrogen shift |
| C[N+]1=CCC[C-]1CCl | 3.58 | [1,4] hydrogen shift |